Calculated reactions, lowest barriers found (gas phase, no zero-point energy; reactants and products apart)

NS/C(N)=C/O.OC#CS

| product | barrier (kJ/mol) | reaction energy (kJ/mol) | kind |
|---|---|---|---|
| NSC(N)(CO)C(O)=C=S | 70 ± 3 | -146 ± 3 | addition |
| NS[C@@H](N)[C@H](O)C(O)=C=S | 79 ± 3 | -156 ± 3 | addition |

C=CCC1=CS1.CCSCO

| product | barrier (kJ/mol) | reaction energy (kJ/mol) | kind |
|---|---|---|---|
| C=CC[C@@H]1S[C@H]1OCSCC | 182 ± 3 | -193 ± 3 | addition |
| CCSCOC(C)CC1=CS1 | 220 ± 3 | -82 ± 3 | addition |

C#C/C=N/C1=C(O)COCS1

| product | barrier (kJ/mol) | reaction energy (kJ/mol) | kind |
|---|---|---|---|
| C#C/C=N/C(=S)C(=C)O.C=O | 165 ± 3 | 97 ± 3 | retro-[4+2] cycloaddition |
| C#CC[N-]C1=C(O)COC=[S+]1 | 337 ± 9 | 206 ± 9 | [1,5] hydrogen shift |

CN[C@@H](C)[C@](C)(Br)[C@H](C)O

| product | barrier (kJ/mol) | reaction energy (kJ/mol) | kind |
|---|---|---|---|
| Br.CNC(C)/C(C)=C(\C)O | 218 ± 3 | 87 ± 3 | loss of hydrogen bromide |
| C=C[C@](C)(Br)[C@H](C)O.CN | 301 ± 3 | 91 ± 3 | loss of methylamine |
| C=C[C@@](C)(Br)[C@H](C)NC.O | 316 ± 3 | 71 ± 3 | loss of water |